Computed activation energies (gas phase, electronic energies; relative to separate molecules; closed-shell steps only; machine-learned potential)

Reactant: OCC(CS)[SH+][BH2-]C1NCNN1
Product: C=NNC(N)[BH2-][SH+]C(CO)CS
Barrier: 285 ± 4 kJ/mol

Reactant: OCC(CS)[SH+][BH2-]C1NCNN1
Product: OCCCS.SBC1NCNN1
Barrier: 296 ± 4 kJ/mol

Reactant: OCC(CS)[SH+][BH2-]C1NCNN1
Product: CO.SC/C=[S+]\[BH2-]C1NCNN1
Barrier: 342 ± 4 kJ/mol


Reactant: CC1C=C1C=O.CNC(C)(N)N
Product: CN[C@](C)(N)N[C@@]1(C=O)C[C@H]1C
Barrier: 205 ± 9 kJ/mol


Reactant: CCC(N)N(C)N=S
Product: C/N=N/S.CCC=N
Barrier: 138 ± 2 kJ/mol

Reactant: CCC(N)N(C)N=S
Product: C/C=C\N.C/N=N/S
Barrier: 174 ± 2 kJ/mol

Reactant: CCC(N)N(C)N=S
Product: CCC1NSNN1C
Barrier: 268 ± 2 kJ/mol


Reactant: F/C(Cl)=C\S.NC1=CCN[C]1
Product: NC1=CCNC1S/C=C(\F)Cl
Barrier: -15 ± 3 kJ/mol


Reactant: CN/C=C(\C)C(O)O
Product: CN/C=C(\C)C=O.O
Barrier: 172 ± 2 kJ/mol

Reactant: CN/C=C(\C)C(O)O
Product: C/C=C\NC.O=CO
Barrier: 239 ± 2 kJ/mol


Reactant: C=C(C=N)ONC(N)CC
Product: C=C(C=N)O[N-]C([NH3+])CC
Barrier: 246 ± 3 kJ/mol

Reactant: C=C(C=N)ONC(N)CC
Product: C=C(C=N)ON/C=C/C.N
Barrier: 336 ± 3 kJ/mol